Calculated reactions, lowest barriers found (electronic energies, gas phase; products apart; machine-learned potential, ±0.6 kcal/mol)

# CBC1(PC)NCC1=O
1. C[BH-]1P(C)C12[NH2+]CC2=O; energy change +7 kcal/mol, activation energy 33 kcal/mol
2. CB/C(NCC=O)=P\C; energy change -5 kcal/mol, activation energy 44 kcal/mol
3. C[BH-]1P(C)C12NCC2=[OH+]; energy change +14 kcal/mol, activation energy 51 kcal/mol

# CSC(=O)C(C)(O)O
1. CSC(=O)C(C)=O.O; energy change +10 kcal/mol, activation energy 45 kcal/mol  (loss of water)
2. COC(=S)C(C)(O)O; energy change +14 kcal/mol, activation energy 66 kcal/mol  ([1,3] shift of a group)
3. C=C(O)C(=O)SC.O; energy change +15 kcal/mol, activation energy 73 kcal/mol  (loss of water)
4. CSC(C)(O)O.[C-]#[O+]; energy change +13 kcal/mol, activation energy 76 kcal/mol  (loss of carbon monoxide)

# C[SiH2]C(C)/C(S)=C(/N)S
1. C[SiH2]C(C)/C(S)=C(/[NH3+])[S-]; energy change +17 kcal/mol, activation energy 32 kcal/mol  ([1,3] hydrogen shift)
2. C[SiH2][C@@H](C)[C@H](S)C(N)=S; energy change -12 kcal/mol, activation energy 45 kcal/mol  ([1,3] hydrogen shift)
3. CC/C(S)=C(/N)S[SiH2]C; energy change -18 kcal/mol, activation energy 48 kcal/mol
4. C.C[SiH2]/C=C(/S)C(N)=S; energy change +4 kcal/mol, activation energy 59 kcal/mol  (loss of methane)
5. C[SiH2]C(C)C(=S)C(=N)S.[H][H]; energy change +27 kcal/mol, activation energy 65 kcal/mol  (loss of hydrogen)
6. C[SiH2]C(C)C(S)=C=N.S; energy change +30 kcal/mol, activation energy 69 kcal/mol  (loss of hydrogen sulfide)
7. CCC([S-])([SiH2]C)C(=[NH2+])S; energy change +9 kcal/mol, activation energy 75 kcal/mol